Calculated relative energies of isomers, kcal/mol (gas phase, no zero-point energy; best shapes found; from a machine-learned potential, ±0.4 kcal/mol)

| isomer | energy |
|---|---|
| N[C@@H]1CCC[C@@]1(O)P | 0.0 |
| CCC(P)(C=N)CO | 14.2 |
| N=CCCC(P)CO | 17.2 |
| CCC(N)C(=P)CO | 18.9 |
| N[C@@H]1CC[C@]1(P)CO | 22.7 |

| isomer | energy |
|---|---|
| ClC1CPCO1 | 0.0 |
| O=CCPCCl | 3.1 |
| C=PCC(O)Cl | 10.4 |
| OCP/C=C/Cl | 16.1 |
| OCP/C=C\Cl | 17.6 |
| ClCC1OCP1 | 22.6 |